Loss of ketene: 4 computed examples (gas phase, electronic energies; products apart; closed-shell steps only)

barrier, reaction energy in kcal/mol
CN1C(=O)C12CO2 → C=C=O.CN=C=O: 38.6 ± 2.1, -44.9 ± 0.5
CC(=O)OOC(=O)C[SiH3] → C=C=O.CC(=O)OO[SiH3]: 42.1 ± 0.6, 19.1 ± 0.6
CC(=O)OOC(=O)CN(C)C → C=C=O.CN(C)CC(=O)OO: 61.5 ± 0.8, 34.7 ± 0.8
C=COC(C#N)N=C → C=C=O.C=NC=C=N: 66.0 ± 0.6, 25.4 ± 0.6